Easiest reactions found, calculated (gas phase, no zero-point energy; products apart; from a machine-learned potential, ±0.7 kcal/mol)

**C[Si@H]1CC[C@@H]([SiH2]SCO)O1**
→ C=S.C[Si@H]1CC[C@@H]([SiH2]O)O1: barrier 32.6 kcal/mol   energy change 10.6 kcal/mol
→ C[Si@H]1CCC[Si@@H](SCO)O1: barrier 50.2 kcal/mol   energy change -52.6 kcal/mol
→ C[Si@H]1CC[C@@H]([SiH3])O1.OC=S: barrier 67.9 kcal/mol   energy change 34.5 kcal/mol